Computed reactions, easiest found (electronic energies, gas phase; products apart; ±0.6 kcal/mol)

{
  "reactant": "C=CC(CCO)OC=N",
  "reactions_kcal_mol": [
    {
      "product": "O=CNC/C=C/CCO",
      "barrier": 38,
      "reaction_energy": -16,
      "type": "[3,3] sigmatropic shift"
    },
    {
      "product": "O=CNC/C=C\\CCO",
      "barrier": 40,
      "reaction_energy": -17,
      "type": "[3,3] sigmatropic shift"
    },
    {
      "product": "C/C=C/CCO.N=C=O",
      "barrier": 50,
      "reaction_energy": -12,
      "type": "loss of isocyanic acid"
    },
    {
      "product": "C[C@@H]1OCC[C@H]1OC=N",
      "barrier": 56,
      "reaction_energy": -15
    },
    {
      "product": "C[C@@H]1N=CO[C@@H]1CCO",
      "barrier": 56,
      "reaction_energy": -18
    },
    {
      "product": "C[C@@H]1OCC[C@@H]1OC=N",
      "barrier": 61,
      "reaction_energy": -12
    },
    {
      "product": "C=C/C=C/CO.N=CO",
      "barrier": 61,
      "reaction_energy": 10
    },
    {
      "product": "N=COC1CCOCC1",
      "barrier": 67,
      "reaction_energy": -16
    },
    {
      "product": "C#N.C=CC(O)CCO",
      "barrier": 68,
      "reaction_energy": 12,
      "type": "loss of hydrogen cyanide"
    },
    {
      "product": "C=CC(O)CCOC=N",
      "barrier": 70,
      "reaction_energy": -3
    },
    {
      "product": "C=C=CCCO.N=CO",
      "barrier": 79,
      "reaction_energy": 24
    }
  ]
}